Calculated barriers (electronic energies, gas phase; ±2 kJ/mol)

reactant: O[C@@:1]12N=C[C@@H:2]1[C@H]2Cl
product: O[C:1]1=NC=[CH:2]C1Cl
bonds: broken C1-C2
barrier: 58 kJ/mol